Lowest calculated barriers found (electronic energies, gas phase; reactants and products apart; closed-shell steps only; from a machine-learned potential)

C/N=C(\C)C(C)(F)NC

| product | reaction energy (kJ/mol) | barrier (kJ/mol) | kind |
|---|---|---|---|
| C=C(NC)/C(C)=N/C.F | 49 ± 3 | 136 ± 3 | loss of hydrogen fluoride |
| C/N=C(C)/C(C)=N/C.F | 42 ± 3 | 147 ± 3 | loss of hydrogen fluoride |
| C=C(F)/C(C)=N/C.CN | 116 ± 3 | 310 ± 3 | loss of methylamine |
| C.C/N=C(F)/C(C)=N/C | 59 ± 3 | 404 ± 9 | loss of methane |

---

O=N[C@@]1(Br)C[C@H]2CCO[C@@H]1O2

| product | reaction energy (kJ/mol) | barrier (kJ/mol) | kind |
|---|---|---|---|
| [O-]/[N+](Br)=C1\C[C@H]2CCO[C@@H]1O2 | 54 ± 3 | 166 ± 9 | [1,2] shift of a group |
| O=NOCCC1CC(Br)=CO1 | 71 ± 3 | 230 ± 3 |  |
| Br.O=NC1=C[C@H]2CCO[C@@H]1O2 | 91 ± 3 | 268 ± 9 | loss of hydrogen bromide |
| O=N[C@@]1(Br)C=CCCO[C@@H]1O | 45 ± 3 | 341 ± 3 |  |
| C=C[C@@H]1C[C@](Br)(N=O)[C@H](O)O1 | 37 ± 3 | 342 ± 3 |  |
| O=N[C@]1(Br)[C]OCC[C@@H](O)C1 | 258 ± 3 | 354 ± 3 |  |
| C[C@](Br)(N=O)[C@H]1OC=CCO1 | 47 ± 3 | 474 ± 3 |  |

---

ClC1=CCS[C]1.O=NC1OC1=S

| product | reaction energy (kJ/mol) | barrier (kJ/mol) | kind |
|---|---|---|---|
| O=N[C@@H]1O[C@]12S[C@@]21SCC=C1Cl | -223 ± 4 | -8 ± 4 | [2+1] cycloaddition |
| O=N[C@@H]1O[C@@]12S[C@]21SCC=C1Cl | -226 ± 4 | -6 ± 4 | [2+1] cycloaddition |

---

CC1(S)CN/C1=C\N=O

| product | reaction energy (kJ/mol) | barrier (kJ/mol) | kind |
|---|---|---|---|
| C=NC(/C=[NH+]/[O-])=C(/C)S | -15 ± 3 | 197 ± 9 |  |
| C[C@@]1(S)CN[C@H]1C#[N+][O-] | 20 ± 3 | 274 ± 3 | [1,2] hydrogen shift |
| CN/C(=C\N=O)C(C)=S | -36 ± 3 | 295 ± 3 |  |

---

CCSC(O)(F)/C(C)=C\O

| product | reaction energy (kJ/mol) | barrier (kJ/mol) | kind |
|---|---|---|---|
| CCS/C(O)=C(/C)C=O.F | 31 ± 3 | 102 ± 3 | loss of hydrogen fluoride |
| C/C(C=O)=C(/O)F.CCS | 29 ± 3 | 134 ± 3 |  |
| CCSC(=O)/C(C)=C\O.F | -40 ± 3 | 160 ± 3 | loss of hydrogen fluoride |
| C/C(=C/O)C(=O)F.CCS | -16 ± 3 | 180 ± 3 |  |
| CCS/C(F)=C(\C)C=O.O | 50 ± 3 | 185 ± 3 | loss of water |

---

COC(C)(N)CBr

| product | reaction energy (kJ/mol) | barrier (kJ/mol) | kind |
|---|---|---|---|
| COC(C)(Br)CN | 4 ± 2 | 188 ± 2 |  |
| CCC(N)(Br)OC | -19 ± 2 | 217 ± 2 |  |
| CC(=N)CBr.CO | 66 ± 2 | 231 ± 2 | loss of methanol |
| C/C(N)=C\Br.CO | 83 ± 2 | 252 ± 2 | loss of methanol |
| C=C(N)CBr.CO | 74 ± 2 | 264 ± 2 | loss of methanol |
| CO/C(C)=C/Br.N | 94 ± 2 | 301 ± 2 | loss of ammonia |
| CBr.COC(C)=N | 36 ± 2 | 329 ± 2 | loss of bromomethane |
| C=C(CBr)OC.N | 75 ± 2 | 329 ± 2 | loss of ammonia |
| C.COC(=N)CBr | 32 ± 2 | 405 ± 2 | loss of methane |

---

NCC=C1CC1.NOC1C=C1F

| product | reaction energy (kJ/mol) | barrier (kJ/mol) | kind |
|---|---|---|---|
| N/C=C\C1([C@@H]2[C@@H](F)[C@H]2ON)CC1 | -270 ± 4 | 108 ± 4 | addition |

---

N#C[Si]1(OCCl)CC1

| product | reaction energy (kJ/mol) | barrier (kJ/mol) | kind |
|---|---|---|---|
| C=C.N#C/[Si-]=[O+]/CCl | 135 ± 2 | 204 ± 9 | retro-[2+1] cycloaddition |

---

C=C=C(C)/N=C(\N)CCC

| product | reaction energy (kJ/mol) | barrier (kJ/mol) | kind |
|---|---|---|---|
| C=C/C(C)=N\C(=N)CCC | -57 ± 3 | 100 ± 3 | [1,5] hydrogen shift |
| C=C1C(C)=NC1(N)CCC | -13 ± 3 | 187 ± 3 | ring closure (ring of 4) |
| CCCc1nc(C)c(C)[nH]1 | -198 ± 3 | 221 ± 3 |  |
| C.C=C=C=NC(=N)CCC | 143 ± 3 | 324 ± 3 | loss of methane |
| C=C1NC(CCC)N=C1C | -108 ± 3 | 349 ± 3 |  |
| C=C=C(C)N=C=N.CCC | 105 ± 3 | 426 ± 3 |  |

---

CO/C(F)=C1/NC1(C)SC=S

| product | reaction energy (kJ/mol) | barrier (kJ/mol) | kind |
|---|---|---|---|
| CO/C(F)=C1N=C/1C.S=CS | 120 ± 3 | 147 ± 3 |  |
| COC(F)(SC=S)C1=C(C)N1 | 98 ± 3 | 150 ± 3 | [3,3] sigmatropic shift |
| C=C1N/C1=C(\F)OC.S=CS | 140 ± 3 | 219 ± 3 |  |

---

C/C(=C/C(O)N=S)OSN

| product | reaction energy (kJ/mol) | barrier (kJ/mol) | kind |
|---|---|---|---|
| C/C(C/C(O)=N/[S-])=[O+]\SN | 73 ± 9 | 180 ± 9 | [1,2] hydrogen shift |
| CC(=O)CC(O)N=S.N=S | 84 ± 9 | 261 ± 9 |  |

---

CCC/C(=N\C)C(C)(Br)C#N

| product | reaction energy (kJ/mol) | barrier (kJ/mol) | kind |
|---|---|---|---|
| Br.C=N/C(CCC)=C(/C)C#N | 58 ± 3 | 231 ± 3 | loss of hydrogen bromide |
| C=C.C=C(NC)C(C)(Br)C#N | 118 ± 3 | 278 ± 3 | loss of ethylene |
| C=NC(=C)C(C)(Br)C#N.CC | 101 ± 3 | 352 ± 3 | loss of ethane |